Calculated relative energies of isomers, kJ/mol (gas phase, no zero-point energy; best shapes found; machine-learned potential)

isomer,energy
C#CCBC#N,0
B=C1C=CN=C1,39 ± 2
B1C=C=CN=C1,111 ± 2
B1C#CC=NC1,137 ± 2
C1=NCB2C=C12,147 ± 2
B1[C]NC=C=C1,225 ± 9

isomer,energy
C/C(N)=C\N=C\CN,0
C[C@@]1(N)C=N[C@H]1CN,57 ± 2
C[C@@]1(N)[C@H]2NC[C@@H]1N2,58 ± 2
CC1(N)C=N[C-]1C[NH3+],327 ± 2